Computed reactions, easiest found (electronic energies, gas phase; products apart; from a machine-learned potential, ±0.5 kcal/mol)

CC1(Cl)CC(=O)O1
- C=C(C)Cl.O=C=O: activation energy 40 kcal/mol, energy change -11 kcal/mol
- CC(=O)CC(=O)Cl: activation energy 42 kcal/mol, energy change -4 kcal/mol
- CC(=O)C=C=O.Cl: activation energy 49 kcal/mol, energy change 16 kcal/mol
- C=C1CC(=O)O1.Cl: activation energy 51 kcal/mol, energy change 22 kcal/mol